Computed reactions, easiest found (gas phase, electronic energies; reactants and products apart; closed-shell steps only)

{
  "reactant": "N#CCC1=CC1.O=[O+][O-]",
  "reactions_kj_mol": [
    {
      "product": "N#CC[C@]12C[C@H]1OOO2",
      "reaction_energy": -318,
      "barrier": -1,
      "error": 3,
      "type": "[3+2] cycloaddition"
    }
  ]
}


{
  "reactant": "N[C@H](CF)[C@H](N)/C(O)=C\\O",
  "reactions_kj_mol": [
    {
      "product": "N/C=C(\\O)CO.N=CCF",
      "reaction_energy": 88,
      "barrier": 246,
      "error": 3
    },
    {
      "product": "N/C=C(\\O)C=O.NCCF",
      "reaction_energy": 14,
      "barrier": 251,
      "error": 3
    },
    {
      "product": "N[C@H](CF)[C@H](N)C(=O)CO",
      "reaction_energy": -32,
      "barrier": 277,
      "error": 3,
      "type": "[1,3] hydrogen shift"
    },
    {
      "product": "N[C@H]([C@@H](O)C=O)[C@H](N)CF",
      "reaction_energy": -29,
      "barrier": 286,
      "error": 3,
      "type": "[1,3] hydrogen shift"
    }
  ]
}


{
  "reactant": "CC(=O)CC1=CC1.c1cc[nH]c1",
  "reactions_kj_mol": [
    {
      "product": "CC(=O)C[C@]12C[C@H]1[C@@H]1C=C[C@H]2N1",
      "reaction_energy": -111,
      "barrier": 77,
      "error": 4,
      "type": "[4+2] cycloaddition"
    },
    {
      "product": "CC(=O)/C=C1\\C[C@H]1[C@@H]1C=CNC1",
      "reaction_energy": -73,
      "barrier": 166,
      "error": 4,
      "type": "addition"
    },
    {
      "product": "CC(O)(CC1=CC1)n1cccc1",
      "reaction_energy": -49,
      "barrier": 197,
      "error": 4,
      "type": "addition"
    }
  ]
}


{
  "reactant": "COC1COCO1",
  "reactions_kj_mol": [
    {
      "product": "COCOCC=O",
      "reaction_energy": 30,
      "barrier": 296,
      "error": 2
    },
    {
      "product": "CO/C=C/OCO",
      "reaction_energy": 74,
      "barrier": 320,
      "error": 1
    },
    {
      "product": "COC(C=O)OC",
      "reaction_energy": 38,
      "barrier": 387,
      "error": 8
    },
    {
      "product": "C.O=C1COCO1",
      "reaction_energy": -53,
      "barrier": 442,
      "error": 2,
      "type": "loss of methane"
    }
  ]
}